Computed reactions, easiest found (gas phase, electronic energies; reactants and products apart; machine-learned potential, ±0.7 kcal/mol)

**CC(=O)OO.c1ccoc1**
→ CC(=O)O.O=C/C=C\C=O: activation energy 19.8 kcal/mol   reaction energy -50.2 kcal/mol
→ CC(=O)OOC1C=COC1: activation energy 47.2 kcal/mol   reaction energy 1.7 kcal/mol
→ C=C(OO)OC1CC=CO1: activation energy 55.7 kcal/mol   reaction energy 24.8 kcal/mol

---

**COCCC(=O)OO.NN**
→ COCCC(O)(NN)OO: activation energy 35.8 kcal/mol   reaction energy -5.2 kcal/mol

---

**CSCC(=O)OO.[N-]=[N+]=N**
→ C/S(CC(=O)OO)=N/N=N: activation energy 25.4 kcal/mol   reaction energy 25.1 kcal/mol
→ CSCC1(OO)NN=NO1: activation energy 31.2 kcal/mol   reaction energy 16.5 kcal/mol
→ CS(=N)CC(=O)OO.N#N: activation energy 31.7 kcal/mol   reaction energy -30.0 kcal/mol
→ CSCC(O)(N=[N+]=[N-])OO: activation energy 32.1 kcal/mol   reaction energy 1.4 kcal/mol
→ CSCC(=O)O.N#N.N=O: activation energy 46.6 kcal/mol   reaction energy -62.8 kcal/mol